Isomers by computed energy, eV (electronic energies, gas phase; best shapes found; ±0.03 eV)

| isomer | energy |
|---|---|
| OCCC1(O)C=CC=NC1 | 0.00 |
| OC12C=CCN(C1)OCC2 | 1.19 |
| C=CC1(O)C=CCN(O)C1 | 1.54 |
| CCON1C=CC=C(O)C1 | 1.58 |
| C1C[C@@]23CN(CC[C@@H]2O3)O1 | 2.24 |